Reactions found by calculation (gas phase, electronic energies; reactants and products apart; machine-learned potential, ±3 kJ/mol)

CP[CH:1]=[C:2]=O.N#C[C:4]#[CH:3]>>CP[CH:1]1[C:2](=O)[CH:3]=[C:4]1C#N
formed C1-C4, C2-C3
barrier 121 kJ/mol; energy change -144 kJ/mol

C[PH:1]C=[C:2]=O.N#C[C:4]#[CH:3]>>C/[P:1]=C/[C:2](=O)/[CH:3]=[CH:4]/C#N
broken P1-H5; formed C2-C3, H5-C4
barrier 129 kJ/mol; energy change -177 kJ/mol

C#C[C:3]#[N:4].C[PH:1]C=[C:2]=O>>C#C[C:3]([C:2](=O)/C=[P:1]/C)=[NH:4]
broken P1-H5; formed C2-C3, H5-N4
barrier 162 kJ/mol; energy change -29 kJ/mol

---

C[N:3](/C(Cl)=[CH:4]\Cl)[O:2][CH3:1]>>C/[N:3]=C(/Cl)[CH2:4]Cl.[CH2:1]=[O:2]
broken C1-H5, O2-N3; formed C4-H5
barrier 142 kJ/mol; energy change -123 kJ/mol

CN(/C(Cl)=[CH:3]\Cl)[O:2][CH3:1]>>C/[N+](=C(\Cl)[CH:3](Cl)[CH3:1])[O-:2]
broken C1-O2; formed C1-C3
barrier 236 kJ/mol; energy change -80 kJ/mol